Computed reactions, easiest found (gas phase, no zero-point energy; relative to separate molecules; products apart, ions in contact; closed-shell steps only)

# C=NCC=O.CN(C)C
1. C=NCC(OC)N(C)C; ΔE = -10 ± 1 kcal/mol   barrier 57 ± 1 kcal/mol
2. C=NCC(O)CN(C)C; ΔE = -19 ± 1 kcal/mol   barrier 72 ± 1 kcal/mol

* * *

# C/N=C/CN.CN(C)C
1. CN(C)C(CN)N(C)C; ΔE = -10 ± 1 kcal/mol   barrier 75 ± 1 kcal/mol

* * *

# C/N=C/COC.CN(C)C
1. CNC(COC)CN(C)C; ΔE = -18 ± 1 kcal/mol   barrier 85 ± 1 kcal/mol

* * *

# C/N=C\COC.CN(C)C
1. CC/N=C\COC.CNC; ΔE = -5 ± 1 kcal/mol   barrier 91 ± 2 kcal/mol

* * *

# C/N=C/OC(F)(F)F.CN(C)C
1. C/N=C/[O-].C[N+](C)(C)C(F)(F)F; ΔE = 31 ± 1 kcal/mol   barrier 77 ± 1 kcal/mol

* * *

# C=NCC(C)=O.CN(C)C
1. C=NCC(C)(O)CN(C)C; ΔE = -14 ± 1 kcal/mol   barrier 73 ± 1 kcal/mol
2. C.C=NCC(=O)CN(C)C; ΔE = -2 ± 1 kcal/mol   barrier 88 ± 1 kcal/mol
3. C=NCC.CC(=O)N(C)C; ΔE = -20 ± 1 kcal/mol   barrier 89 ± 2 kcal/mol
4. CC(=O)C/N=C\CN(C)C.[H][H]; ΔE = 11 ± 1 kcal/mol   barrier 101 ± 1 kcal/mol

* * *

# C/N=C/C(=O)OC.CN(C)C
1. C=[N+](C)C.C[N-]/C=C(\O)OC; ΔE = 60 ± 2 kcal/mol   barrier 61 ± 2 kcal/mol
2. C/N=C/C(=O)CN(C)C.CO; ΔE = 11 ± 1 kcal/mol   barrier 82 ± 1 kcal/mol
3. C=N/C=C(\[O-])[N+](C)(C)C.CO; ΔE = 35 ± 1 kcal/mol   barrier 96 ± 1 kcal/mol

* * *

# C=NCC#CC.CP(C)C
1. C.C=NC(C#CC)P(C)C; ΔE = -3 ± 1 kcal/mol   barrier 94 ± 1 kcal/mol

* * *

# C=NCCC(=O)O.CP(C)C
1. CP(C)CCNCCC(=O)O; ΔE = -17 ± 1 kcal/mol   barrier 65 ± 2 kcal/mol

* * *

# C=CCCN=C.CP(C)C
1. C=NCCC(C)CP(C)C; ΔE = -23 ± 1 kcal/mol   barrier 88 ± 1 kcal/mol
2. C=NCCCCCP(C)C; ΔE = -22 ± 1 kcal/mol   barrier 90 ± 1 kcal/mol

* * *

# C=NCC(C)C.CP(C)C
1. C[PH2](C)C.[C-]#[N+]CC(C)C; ΔE = 52 ± 1 kcal/mol   barrier 76 ± 1 kcal/mol
2. C.C=NCC(C)CP(C)C; ΔE = -1 ± 1 kcal/mol   barrier 110 ± 1 kcal/mol

* * *

# C=NCCOC.CP(C)C
1. COCCNCCP(C)C; ΔE = -17 ± 1 kcal/mol   barrier 85 ± 1 kcal/mol
2. C.C=NC(COC)P(C)C; ΔE = -2 ± 1 kcal/mol   barrier 101 ± 1 kcal/mol